Addition, calculated (gas phase, no zero-point energy; relative to separate molecules; closed-shell steps only; ±3 kJ/mol)

reaction energy, barrier in kJ/mol
CCC(Cl)C=S.OP1CCC1=S | CC[C@@H](Cl)[C@@H](S)SC1=CCP1O | -94 | 71
COO.COS(C)(=O)=O | COOS(C)(=O)(O)OC | 139 | 182
C=CC(S)C=S.O=c1o[nH]cc1O | C[C@@H]([C@@H](S)C=S)[C@H]1NOC(=O)C1=O | -82 | 133
CC=S.S=CCCOCl | C=CSSCCCOCl | -111 | 72
C/C=C1/CC1=N.NO[C@@H]1N[C@H]1O | CC[C@]1(O[C@@H]2N[C@H]2ON)CC1=N | -87 | 227
C=CC=C.COS(C)(=O)=O | C=CCCCS(=O)(=O)OC | -84 | 342